Loss of hydrogen bromide: 10 computed examples (gas phase, electronic energies; products apart; closed-shell steps only; machine-learned potential)

reaction energy, barrier in kJ/mol
NC1(Br)OCC1=O → Br.N=C1OCC1=O: 48 ± 2, 82 ± 2
CN[C@@H](F)[C@](C)(O)[C@@](C)(O)Br → Br.CN[C@@H](F)[C@](C)(O)C(C)=O: 30 ± 3, 124 ± 3
C/C(Cl)=C(\C)C(S)Br → Br.C/C(Cl)=C(\C)C=S: 53 ± 2, 135 ± 2
COCS[C@@](C)(Br)C[C@H](C)S → Br.COCS/C(C)=C\C(C)S: 74 ± 3, 155 ± 3
C/C(=C/C(C)CO)CBr → Br.C=C(C)/C=C(/C)CO: 90 ± 3, 177 ± 3
C=CCC(C)(Br)C(C)C → Br.C=CCC(=C)C(C)C: 94 ± 3, 183 ± 3
CCC(F)=C=C(C)Br → Br.C=C=C=C(F)CC: 115 ± 3, 217 ± 9
C=C(C(=O)F)C(C)Br → Br.C=CC(=C)C(=O)F: 83 ± 2, 221 ± 2
CNC(=O)/C=C(\C)Br → Br.C=C=CC(=O)NC: 136 ± 2, 290 ± 2
C[C@@]1(C[SiH3])C[C@H]1Br → Br.CC1(C[SiH3])C=C1: 188 ± 2, 319 ± 2